Calculated relative energies of isomers, kcal/mol (gas phase, no zero-point energy; best shapes found; ±0.6 kcal/mol)

| isomer | energy |
|---|---|
| S=C1NCCC1(S)CBr | 0 |
| C=C(S)[C@H]1CN[C@]1(S)Br | 41 |
| S[C@@]1(CBr)[C@H]2CN[C@]21S | 52 |
| [S-][C@@]12[NH2+]C[C@@H]1[C@@]2(S)CBr | 64 |

| isomer | energy |
|---|---|
| CC(C)(CC=O)C(=O)F | 0 |
| COC/C=C(/C)C(=O)F | 21 |
| COC1CC(C)=C(F)O1 | 29 |
| CO/C(F)=C(/C)CC=O | 34 |

| isomer | energy |
|---|---|
| C/C=C/C1(C)SC=CN1C | 0 |
| C/C=C1/C(C)=[N+](C)CC1[S-] | 12 |
| CC=C=C(C)N(C)CC=S | 31 |
| C=C(/[C-]=C/C)[NH+](C)CC=S | 86 |

| isomer | energy |
|---|---|
| CC/C(F)=C(/C)C(=O)F | 0 |
| CC1=C(F)OCCC1F | 12 |
| CCC(F)(F)C(C)=C=O | 13 |
| C/C=C(F)\C(C)=C(/O)F | 23 |
| C/C(=C(/O)F)C1(F)CC1 | 34 |
| C=C(F)/C(C)=C(/F)OC | 38 |